Easiest calculated reactions found for CC(C)/C=C/O, by partner (electronic energies, gas phase; relative to separate molecules; closed-shell steps only; machine-learned potential)

| partner | products | barrier (kcal/mol) | reaction energy (kcal/mol) |
|---|---|---|---|
| methylborane | CBC(CO)C(C)C | -4 ± 1 | -28 ± 1 |
| phosphaethene | CPC(C=O)C(C)C | 11 ± 1 | -37 ± 1 |
| hydroxyborane | CC(C)C(BO)CO | 12 ± 1 | -30 ± 1 |
| vinyl alcohol | CC(C)[C@H](C=O)[C@H](C)O | 27 ± 1 | -32 ± 1 |
| methyl vinyl ether | CO[C@H](C)[C@H](C=O)C(C)C | 28 ± 1 | -30 ± 1 |
| hydrogen fluoride | CC(C)CC(O)F | 38 ± 1 | -20 ± 1 |
| hydroxylamine | CC(C)CC(O)ON | 50 ± 1 | -24 ± 1 |
| phosphine | CC(C)C(P)CO | 50 ± 1 | -20 ± 1 |
| methanol | CC(C)CC(O)CO | 62 ± 2 | -27 ± 1 |